Calculated reactions, lowest barriers found (electronic energies, gas phase; products apart; closed-shell steps only)

reaction, reaction energy, barrier (kJ/mol)
CCC1(CN)CC1=N >> C=N.CCC1=C(N)C1  150 ± 2  250 ± 2
CCC1(CN)CC1=N >> CCC(CN)CC#N  -159 ± 2  320 ± 2
C=C(C)C1(C)CCSC1 >> C=CC(C)(CS)C(=C)C  85 ± 3  334 ± 9
CS/C=C1/CC2CN2C1 >> CS/C=C1\CN=C(C)C1  -95 ± 3  255 ± 9
CS/C=C1/CC2CN2C1 >> CS/C=C1/CCC=NC1  -73 ± 3  402 ± 3